Substituent effects on [R]C1=CC(=O)OC1=O with dimethylamine (addition), calculated (electronic energies, gas phase; relative to separate molecules; lowest routes found; ±0.8 kcal/mol)

R = dihydroxyboryl: CNC.O=C1C=C(B(O)O)C(=O)O1 → CN(C)C1(O)OC(=O)C=C1B(O)O

| R | barrier (kcal/mol) | reaction energy (kcal/mol) |
|---|---|---|
| acetyl | 25.7 | -10.5 |
| methylthio | 26.4 | -10.4 |
| dihydroxyboryl | 34.0 | -8.9 |
| 4-aminophenyl | 26.2 | -8.6 |
| methyl | 27.3 | -8.3 |
| aminomethyl | 28.5 | -6.8 |
| hydroxy | 25.1 | -6.4 |
| chloro | 24.6 | -10.5 |
| silyl | 27.1 | -8.6 |
| H | 25.5 | -8.4 |